[1,5] shift of a group, calculated (gas phase, no zero-point energy; closed-shell steps only; from a machine-learned potential)

barrier, reaction energy in kcal/mol
O=C/N=C1\CS1>>S=C1COC=N1  14.6 ± 0.4  -17.4 ± 0.4
C=NC(S)=C=NC#CC>>CC#CC/N=C(/S)C#N  39.5 ± 0.7  -34.1 ± 0.6
C=C/C(=N\CO)C(C)[SiH2]C>>C=N/C(=C\CO)C(C)[SiH2]C  43.6 ± 0.7  5.0 ± 0.7
CCN1CC(C(C)=O)=C1O>>CC/N=C(\O)C1=C(C)OC1  46.0 ± 0.7  11.6 ± 0.7
COC1=CC=CC(C)O1>>COC1(C)C=CC=CO1  66.8 ± 0.4  -1.5 ± 0.4
C=C(C#CCO)C(=O)F>>C=C=C=C(CO)C(=O)F  71.8 ± 0.7  5.0 ± 0.6
C#C/C(F)=C(/Br)CC>>C=C(Br)C(F)=C=CC  81.4 ± 0.6  -0.6 ± 0.6
c1csc([C@@H]2[C@@H]3C[C@@H]32)c1>>C1=C[C@@H]2SC1=C[C@@H]1C[C@@H]12  88.4 ± 0.7  34.1 ± 0.6
Cc1ccc([C@H]2[C@@H]3C[C@@H]32)cc1>>CC12C=CC(=C[C@@H]3C[C@@H]31)C=C2  91.1 ± 0.5  49.7 ± 0.5
Clc1ccc([C@H]2[C@@H]3C[C@@H]32)cc1>>ClC12C=CC(=C[C@@H]3C[C@@H]31)C=C2  91.4 ± 0.8  48.9 ± 0.8